Lowest calculated barriers found (electronic energies, gas phase; products apart; ±0.6 kcal/mol)

Reactant: COC(Br)/C(=C/[SiH3])SC
Product: C=O.CS/C(=C\Br)C[SiH3]
Barrier: 53.0 kcal/mol
Reaction energy: 14.6 kcal/mol

Reactant: COC(Br)/C(=C/[SiH3])SC
Product: C.COC(Br)C(=S)C=[SiH2]
Barrier: 67.9 kcal/mol
Reaction energy: 29.8 kcal/mol